Computed reactions and their energies (electronic energies, gas phase; products apart; from a machine-learned potential, ±0.5 kcal/mol)

{"reactant": "OCCCC#CBr", "reactions_kcal_mol": [{"product": "Br/C=C1\\CCCO1", "reaction_energy": -32}, {"product": "C=C=CBr.C=CO", "reaction_energy": 17}, {"product": "C=CCC#CBr.O", "reaction_energy": 14, "type": "loss of water"}, {"product": "BrC1=COCCC1", "reaction_energy": -34}, {"product": "C=O.CCC#CBr", "reaction_energy": 19, "type": "loss of formaldehyde"}]}